Lowest calculated barriers found (electronic energies, gas phase; closed-shell steps only)

product, reaction energy, barrier (kcal/mol)

Start: [SiH3]/C=C(\c1ccc(Cl)cc1)C1CC1
C=C/C=C(\C[SiH3])c1ccc(Cl)cc1	-10.1 ± 0.9	60.2 ± 2.2